Computed reactions, easiest found (gas phase, no zero-point energy; products apart; machine-learned potential)

CCOC1=C(P)OCP1
- C=[PH]=C(OCC)C(=O)P: activation energy 171 ± 3 kJ/mol   ΔE 122 ± 3 kJ/mol
- C=C.O=C1PCOC1P: activation energy 195 ± 3 kJ/mol   ΔE 49 ± 3 kJ/mol
- C=PC(OCC)C(=O)P: activation energy 212 ± 9 kJ/mol   ΔE 0 ± 3 kJ/mol
- CCO[C@H]1P2CO[C@@]12P: activation energy 224 ± 9 kJ/mol   ΔE 70 ± 3 kJ/mol
- CCOC1=C(P)[OH+]C[P-]1: activation energy 232 ± 3 kJ/mol   ΔE 203 ± 3 kJ/mol


CO[C@H]1C[C@H]1O[C@@H](C)O
- CC=O.CO[C@H]1C[C@H]1O: activation energy 206 ± 2 kJ/mol   ΔE 57 ± 2 kJ/mol
- C.CO[C@H]1C[C@H]1OC=O: activation energy 383 ± 2 kJ/mol   ΔE 5 ± 2 kJ/mol